Computed reactions, easiest found (electronic energies, gas phase; products apart; closed-shell steps only)

Start: CC(=N)OCC1CO1

| product | barrier (kJ/mol) | reaction energy (kJ/mol) | kind |
|---|---|---|---|
| CC1=NC(CO)CO1 | 242 ± 2 | -120 ± 2 |  |
| C=C1CO1.CC(N)=O | 253 ± 2 | +42 ± 2 |  |
| CC(=N)OCCC=O | 255 ± 9 | -95 ± 2 |  |
| CC(=N)OCC(C)=O | 256 ± 9 | -119 ± 2 |  |
| CC(=N)O/C=C/CO | 272 ± 2 | -47 ± 2 |  |
| C=C=N.OCC1CO1 | 343 ± 2 | +155 ± 2 |  |
| C.N#COCC1CO1 | 453 ± 2 | +110 ± 2 | loss of methane |